Calculated relative energies of isomers, kcal/mol (gas phase, electronic energies; best shapes found; from a machine-learned potential, ±0.8 kcal/mol)

isomer,energy
C[C@H]1CCCC(C)(C)N[C@@H]1C,0.0
C=C(C)C(C)NC(C)(C)CC,16.2
CCC(C)(C)N1C(C)C1(C)C,24.8